Calculated reactions, lowest barriers found (gas phase, no zero-point energy; reactants and products apart; ±0.04 eV)

reactant: CN/C(C)=N/O.S=C(Cl)ON1OS1
product: CN/C(C)=N/OSN=O.O=C(S)Cl
barrier: -0.30 eV
reaction energy: -2.68 eV

reactant: CN/C(C)=N/O.S=C(Cl)ON1OS1
product: CN/C(C)=N/OC(S)(Cl)ON1OS1
barrier: 1.27 eV
reaction energy: -0.49 eV

reactant: CN/C(C)=N/O.S=C(Cl)ON1OS1
product: C=C(NC)N(O)SC(Cl)ON1OS1
barrier: 1.88 eV
reaction energy: +0.55 eV